Calculated barriers (gas phase, no zero-point energy; relative to separate molecules; closed-shell steps only)

**C=C=C1O[C@H](C)[C@@H](Cl)S1**
- C=CC(=O)SC(Cl)C=C: barrier 48.0 ± 0.6 kcal/mol

**Cc1ncc(F)o1.NCC12CC1=N2**
- C[C@]12OC(F)=CN1[C@]21CC(CN)=N1: barrier 7.6 ± 0.9 kcal/mol
- C[C@]1(N2C3=C[C@]32CN)NC=C(F)O1: barrier 35.3 ± 0.9 kcal/mol  (addition)

**C1=NN=CON=1.OP1CCC1=S**
- OP1CC=C1SN1CON=C=N1: barrier 40.2 ± 0.8 kcal/mol  (addition)

**OC1=CC2CP1C2**
- OC1=PC[C@H]2C[C@@H]12: barrier 36.3 ± 2.1 kcal/mol  ([1,3] shift of a group)
- OC12C=CCP1C2: barrier 43.9 ± 2.1 kcal/mol  ([1,3] shift of a group)
- O=C1CC2CP1C2: barrier 61.1 ± 0.5 kcal/mol  ([1,3] hydrogen shift)
- O=C=CC1CPC1: barrier 69.2 ± 0.5 kcal/mol

**C/C([SiH3])=N\[Si@]1(C)C(=O)[C@H]1C**
- CC1=C(O)[Si]1(C)/N=C(\C)[SiH3]: barrier 65.1 ± 0.7 kcal/mol

**N=C1CC(N)PO1**
- C=C(N)OPC=N: barrier 58.3 ± 0.5 kcal/mol
- N.N=c1cc[pH]o1: barrier 60.3 ± 0.5 kcal/mol  (loss of ammonia)
- N=CCC(N)P=O: barrier 64.8 ± 0.5 kcal/mol
- N=CCC1[NH2+]P1[O-]: barrier 66.0 ± 0.5 kcal/mol
- N=CCC(=N)OP: barrier 66.2 ± 0.5 kcal/mol
- NC1CC(=[NH2+])O[P-]1: barrier 70.2 ± 2.1 kcal/mol  ([1,4] hydrogen shift)
- CC(=N)OPC=N: barrier 78.5 ± 2.1 kcal/mol

**COC(F)(CF)CCC=O**
- CO/C(=C/CC=O)CF.F: barrier 55.5 ± 0.7 kcal/mol  (loss of hydrogen fluoride)
- CO/C(=C\F)CCC=O.F: barrier 59.0 ± 0.7 kcal/mol  (loss of hydrogen fluoride)
- CF.O=CCCC(=O)CF: barrier 77.7 ± 0.7 kcal/mol  (loss of fluoromethane)
- CO.O=CC/C=C(/F)CF: barrier 79.0 ± 0.7 kcal/mol  (loss of methanol)
- C=CC(F)(CF)OC.[C-]#[O+].[H][H]: barrier 81.7 ± 0.7 kcal/mol
- CO.O=CCC/C(F)=C/F: barrier 86.5 ± 0.7 kcal/mol  (loss of methanol)
- CO[C@]1(F)CC[C@H](O)[C@@H]1F: barrier 90.5 ± 0.7 kcal/mol

**COC(CO)OBN**
- COC1COB(N)O1.[H][H]: barrier 40.4 ± 0.6 kcal/mol  (loss of hydrogen)
- CO/C=C/O.NBO: barrier 67.8 ± 0.6 kcal/mol
- COC(C)OB(N)O: barrier 72.6 ± 0.6 kcal/mol
- CO.NBO/C=C\O: barrier 74.8 ± 0.6 kcal/mol  (loss of methanol)
- CO.NBO/C=C/O: barrier 76.4 ± 0.6 kcal/mol  (loss of methanol)
- C=C(OC)OBN.O: barrier 81.1 ± 0.6 kcal/mol  (loss of water)